Substituent effects on [R]C#N with hydroxyborane (addition), calculated (electronic energies, gas phase; relative to separate molecules; closed-shell steps only; lowest routes found; machine-learned potential, ±0.5 kcal/mol)

R = chloromethyl: BO.N#CCCl → BOC(=N)CCl

barrier, reaction energy (kcal/mol)
amino: 45, -14
phenoxy: 46, -17
methylthio: 50, -5
4-aminophenyl: 50, -3
aminomethyl: 50, -3
cyclobutyl: 50, -2
trimethylsilyl: 51, 10
2-thienyl: 51, -5
phenyl: 51, -4
chloromethyl: 52, -6
4-(trifluoromethyl)phenyl: 52, -5
dihydroxyboryl: 52, 2
chloro: 53, -12
difluoromethyl: 54, -9
ethynyl: 55, -1
H: 56, -5